[R]C#C with formonitrile oxide ([3+2] cycloaddition): computed barriers against R (gas phase, electronic energies; relative to separate molecules; lowest routes found; from a machine-learned potential)

R = methoxycarbonyl: C#CC(=O)OC.C#[N+][O-] → COC(=O)c1cnoc1

| R | barrier (eV) | reaction energy (eV) |
|---|---|---|
| acetyl | 0.42 ± 0.03 | -3.61 ± 0.02 |
| fluoromethyl | 0.52 ± 0.02 | -3.48 ± 0.02 |
| H | 0.58 ± 0.02 | -3.50 ± 0.02 |
| vinyl | 0.65 ± 0.02 | -3.42 ± 0.02 |
| cyano | 0.56 ± 0.02 | -3.46 ± 0.02 |
| 2-thienyl | 0.64 ± 0.03 | -3.39 ± 0.03 |
| methoxycarbonyl | 0.51 ± 0.03 | -3.70 ± 0.03 |
| methylsulfinyl | 0.29 ± 0.03 | -3.57 ± 0.03 |
| tert-butyl | 0.70 ± 0.03 | -3.39 ± 0.03 |
| cyclobutyl | 0.66 ± 0.03 | -3.38 ± 0.03 |